Isomers by computed energy, kcal/mol (gas phase, no zero-point energy; best shapes found; machine-learned potential, ±0.6 kcal/mol)

CSC(=O)COCCO  0
CSC1(O)COCCO1  3
C=COCC(O)(O)SC  12
C=COC(O)(CO)SC  12
[CH2-][OH+]CCOC(=O)SC  74

CC(=O)CCC(Br)CC(C)=O  0
CC(=O)CC(Br)CCCC=O  8
CC(=O)CC(Br)C/C=C/CO  20
CC(=O)C[C@@H](Br)CC[C@@H]1CO1  29

CC1=NCNCC1  0
CC1=NCN(C)C1  6
C=NCCC(C)=N  13
C=NCNC(=C)C  20

CCC1=COCCC1(F)Cl  0
CCC1=C(F)CCOC1Cl  1
CC/C(F)=C1/CCOC1Cl  4
CC/C(=C/Cl)C(F)CC=O  10
C=C/C(F)=C(/CC)C(O)Cl  14

C#CC/C=N/C=C(C)C  0
C#CC(C)(C)/C=N/C=C  3
C#CC(C)(C)C1CC=N1  9
C=C=NC1C(=C)C1(C)C  15

CCN1CCC(N)OC1  0
CCN(CC)COC=N  12
CCN(CO)CCC=N  15
CCN(CO)C/C=C/N  15

C1=C2CSP(C2)NC1  0
C=C1CCN=PSC1  5
NC/C=C1\C=PSC1  7
C=CC(=C)CSP=N  16
SCC1=CCN=PC1  17

CC(CBr)C(F)F  0
CCC(Br)C(F)F  1
CC[C@@H](F)[C@@H](F)Br  8

O=C1C2/C(=C\O)P12  0
O=C=C1P/C1=C/O  3
O=C[C@@]12P[C@@H]1C2=O  4
O=CC1=[PH]=C1C=O  4
O=CC1=PC/1=C/O  5
O=C=C=C1PC1O  19
O=CC12PC1=C2O  32

CC(=O)OC(Br)CCC(C)C  0
CC(=O)[C@@H](C[C@@H](O)Br)C(C)C  10
CC(C)[C@@H]1C[C@H](Br)O[C@@H](C)O1  15
C=C(O)OC(Br)CCC(C)C  27